[1,2] shift of a group: 6 computed examples (gas phase, electronic energies; closed-shell steps only)

reaction energy in kcal/mol
CCOC(=S)C[N+](=O)[O-] | CCOC(=S)CON=O | 0.4 ± 0.6
CC12CSC(=C(Cl)C1)O2 | C[C@]12CS[C@](Cl)([C]O1)C2 | -7.7 ± 0.6
O=[N+]([O-])COC(=S)Cc1ccc(Cl)cc1 | O=NOCOC(=S)Cc1ccc(Cl)cc1 | -2.9 ± 1.1
C=CN1CC12CONP2 | C=CN1CC12CO[PH]2=N | -30.0 ± 0.6
CCB1NC1Cl | CC[B-]1(Cl)C=[NH+]1 | -9.2 ± 0.4
C[SiH2][C@H]1NCN[C@H]1C | C[SiH2][NH+]1[CH-]C(C)NC1 | 47.1 ± 0.6